Lowest calculated barriers found (electronic energies, gas phase; reactants and products apart; closed-shell steps only; machine-learned potential)

**C=NC(C)(Br)CC**

| product | barrier (kcal/mol) | reaction energy (kcal/mol) |
|---|---|---|
| Br.C=N/C(C)=C/C | 32.3 ± 0.5 | +23.0 ± 0.5 |
| Br.C=NC(=C)CC | 39.9 ± 0.5 | +23.7 ± 0.5 |
| C/N=C(/C)Br.C=C | 55.5 ± 0.5 | +23.0 ± 0.5 |
| C/N=C(\C)Br.C=C | 62.6 ± 0.5 | +30.0 ± 0.5 |
| C=NC(C)(C)CBr | 62.8 ± 0.5 | +4.4 ± 0.5 |
| C[C@H]1N(C)[C@]1(C)Br | 74.9 ± 0.6 | +17.0 ± 0.5 |
| C=C(Br)CC.C=N | 82.3 ± 0.5 | +27.6 ± 0.5 |

**CC1=C(NCN)OCCC1C**

| product | barrier (kcal/mol) | reaction energy (kcal/mol) |
|---|---|---|
| C=NC1=C(C)C(C)CCO1.N | 51.1 ± 0.8 | +12.4 ± 0.8 |
| C=C[C@H](C)[C@H](C)C(=O)NCN | 61.0 ± 0.8 | -11.8 ± 0.8 |
| C=N.CC1=C(N)OCCC1C | 63.6 ± 0.8 | +18.1 ± 0.8 |
| CC(=C=NCN)C(C)CCO | 64.8 ± 0.8 | +22.2 ± 0.8 |

**NS/C=C1/CC1/N=N/O**

| product | barrier (kcal/mol) | reaction energy (kcal/mol) |
|---|---|---|
| NS/C=C1/CC1NN=O | 34.8 ± 0.6 | +1.7 ± 0.6 |
| C=C(/C=N/[N-]O)/C=[S+]/N | 35.5 ± 2.1 | +20.5 ± 2.4 |
| C=C1C=NN(O)C1SN | 46.0 ± 0.6 | -21.1 ± 0.6 |
| NSC[C@]12C[C@H]1N2N=O | 67.6 ± 0.6 | +26.8 ± 0.6 |
| NS/C=C1/C/C1=N/NO | 75.5 ± 0.6 | +20.4 ± 0.6 |

**CC(F)C(=N)S.CN1CN1CO**

| product | barrier (kcal/mol) | reaction energy (kcal/mol) |
|---|---|---|
| C[C@H](F)[C@](N)(S)OCN1CN1C | 37.5 ± 0.8 | -8.8 ± 0.8 |

**C=CN(C)C(=C)C(C)(C)N**

| product | barrier (kcal/mol) | reaction energy (kcal/mol) |
|---|---|---|
| C=CC/C(=N/C)C(C)(C)N | 64.8 ± 0.7 | -0.7 ± 0.7 |

**CC(SN)C(N)N**

| product | barrier (kcal/mol) | reaction energy (kcal/mol) |
|---|---|---|
| CC(C=N)SN.N | 53.4 ± 0.5 | +13.7 ± 0.5 |
| CCSN.N=CN | 71.3 ± 0.5 | +11.0 ± 0.5 |
| C=CC(N)N.NS | 77.2 ± 0.5 | +28.4 ± 0.5 |